Lowest calculated barriers found (gas phase, no zero-point energy; relative to separate molecules; products apart, ions in contact; closed-shell steps only; machine-learned potential)

reactant: CCCC(=O)C(C)=N
product: CC/C=C(\O)C(C)=N
barrier: 74 ± 1 kcal/mol
reaction energy: 3 ± 1 kcal/mol

reactant: CCCC(=O)C(C)=N
product: CCCC1(O)N=C1C
barrier: 89 ± 1 kcal/mol
reaction energy: 29 ± 1 kcal/mol

reactant: CCCC(=O)C(C)=N
product: CC1(N)CCCC1=O
barrier: 92 ± 1 kcal/mol
reaction energy: -11 ± 1 kcal/mol

reactant: CCCC(=O)C(C)=N
product: C.CCCC(=O)C#N
barrier: 101 ± 1 kcal/mol
reaction energy: 12 ± 1 kcal/mol

reactant: C=C(CC)/C(O)=C(/C)CCC
product: CCCC1(C)CC(CC)=C1O
barrier: 44 ± 1 kcal/mol
reaction energy: 3 ± 1 kcal/mol

reactant: C=C(CC)/C(O)=C(/C)CCC
product: CCC[C@]1(C)C(=O)[C@]1(C)CC
barrier: 52 ± 1 kcal/mol
reaction energy: 13 ± 1 kcal/mol

reactant: C=C(CC)/C(O)=C(/C)CCC
product: C=C(CC)C(=O)C(C)CCC
barrier: 61 ± 1 kcal/mol
reaction energy: -12 ± 1 kcal/mol

reactant: C=C(CC)/C(O)=C(/C)CCC
product: CCC/C(C)=C1/OC1(C)CC
barrier: 65 ± 1 kcal/mol
reaction energy: 14 ± 1 kcal/mol

reactant: C=C(CC)/C(O)=C(/C)CCC
product: C=C.C=C=C(O)C(C)CCC
barrier: 70 ± 1 kcal/mol
reaction energy: 41 ± 1 kcal/mol

reactant: C[C@H]1CC(Br)=N[C@H](N)N1
product: CC(CC#N)/[NH+]=C\N.[Br-]
barrier: 32 ± 1 kcal/mol
reaction energy: -8 ± 1 kcal/mol

reactant: C[C@H]1CC(Br)=N[C@H](N)N1
product: CC1C=C(Br)N=CN1.N
barrier: 47 ± 1 kcal/mol
reaction energy: 13 ± 1 kcal/mol

reactant: C[C@H]1CC(Br)=N[C@H](N)N1
product: C=C(Br)/N=C/N.CC=N
barrier: 48 ± 1 kcal/mol
reaction energy: 28 ± 1 kcal/mol

reactant: C[C@H]1CC(Br)=N[C@H](N)N1
product: C[C@H]1C=C(Br)[N-][C@H](N)[NH2+]1
barrier: 57 ± 1 kcal/mol
reaction energy: 33 ± 1 kcal/mol

reactant: C[C@H]1CC(Br)=N[C@H](N)N1
product: CC1CC(Br)=NC=N1.N
barrier: 57 ± 1 kcal/mol
reaction energy: 13 ± 1 kcal/mol

reactant: C[C@H]1CC(Br)=N[C@H](N)N1
product: CC(N)C/C(Br)=N\C=N
barrier: 71 ± 1 kcal/mol
reaction energy: 14 ± 1 kcal/mol

reactant: CN1BCC1.CP(O)C#CN
product: CN1CCB1/C(=C/N)P(C)O
barrier: 26 ± 1 kcal/mol
reaction energy: -52 ± 1 kcal/mol

reactant: CN1BCC1.CP(O)C#CN
product: CN1CCB1C([C]N)P(C)O
barrier: 30 ± 1 kcal/mol
reaction energy: -16 ± 1 kcal/mol

reactant: CN1BCC1.CP(O)C#CN
product: CN1BCC([C]N)(P(C)O)C1
barrier: 75 ± 1 kcal/mol
reaction energy: -25 ± 1 kcal/mol

reactant: O=C1CC12CCN=CO2
product: C=C1CCN=CO1.[C-]#[O+]
barrier: 36 ± 2 kcal/mol
reaction energy: -25 ± 1 kcal/mol

reactant: O=C1CC12CCN=CO2
product: C=C1CC1=O.C=NC=O
barrier: 56 ± 1 kcal/mol
reaction energy: 40 ± 1 kcal/mol

reactant: O=C1CC12CCN=CO2
product: [C-]#[N+]CCC1(O)CC1=O
barrier: 67 ± 1 kcal/mol
reaction energy: 18 ± 1 kcal/mol

reactant: FC1=C(S)CO1.S=C=NP1C=N1
product: FC1(C(=S)NP2=CN=2)OCC1=S
barrier: 22 ± 1 kcal/mol
reaction energy: -18 ± 1 kcal/mol

reactant: FC1=C(S)CO1.S=C=NP1C=N1
product: FC1(/C(S)=N/P2C=N2)OCC1=S
barrier: 33 ± 1 kcal/mol
reaction energy: -8 ± 1 kcal/mol